Computed reactions and barriers (gas phase, no zero-point energy; reactants and products apart; closed-shell steps only; from a machine-learned potential)

FC1S[CH:4]=[CH:3]1.F[CH2:2]C(Cl)=[O:1] → F[C@@H]1S[C@H:4]([O:1]/C(Cl)=[CH:2]/F)[CH2:3]1 (addition): broken C2–H5; formed O1–C4, H5–C3; barrier 1.54 ± 0.03 eV; ΔE -0.18 ± 0.03 eV

FC1S[CH:4]=[CH:3]1.F[CH2:2]C(Cl)=[O:1] → F[C@@H]1S[C@@H:4]([O:1]/C(Cl)=[CH:2]\F)[CH2:3]1 (addition): broken C2–H5; formed O1–C4, H5–C3; barrier 1.69 ± 0.03 eV; ΔE -0.13 ± 0.03 eV

FC[C:2](Cl)=[O:1].F[CH:3]1C=[CH:4]S1 → FC[C@@:2](Cl)([OH:1])[C@H:4]1C=[C:3](F)S1 (addition): broken C3–H5; formed O1–H5, C2–C4; barrier 1.85 ± 0.03 eV; ΔE -0.66 ± 0.03 eV

FC1S[CH:4]=[CH:3]1.F[CH2:2]C(Cl)=[O:1] → F[C@@H]1S[CH2:4][C@H:3]1[O:1]/C(Cl)=[CH:2]\F (addition): broken C2–H5; formed O1–C3, H5–C4; barrier 1.99 ± 0.03 eV; ΔE -0.08 ± 0.03 eV

C1O[C:3]12C(=[CH2:1])[S:2]2.CON1O[NH:5]/C1=[N:4]/C → CON1O[N:5]=C1[N:4](C)[S:2]/C([CH3:1])=[C:3]1\CO1 (two become one): broken S2–C3, N5–H6; formed C1–H6, S2–N4; barrier 1.44 ± 0.04 eV; ΔE -1.18 ± 0.04 eV

Cl[C@:1]1(Br)[C@H:2]2[O:3][C@@H:4]12 → Cl/[C:1](Br)=[CH:4]\[CH:2]=[O:3] (rearrangement): broken C1–C2, O3–C4; barrier 1.01 ± 0.02 eV; ΔE -2.48 ± 0.02 eV

Cl[C@:1]1([Br:2])[C@H:3]2O[C@@H:4]12 → Cl[C:1]1=[CH:4]O[CH:3]1[Br:2] (rearrangement): broken C1–Br2, C3–C4; formed Br2–C3; barrier 1.70 ± 0.02 eV; ΔE -1.37 ± 0.02 eV

C[SiH2]C(C)=C([NH2:1])[NH2:2] → C[SiH2]/C(C)=C(/[NH-:1])[NH3+:2] ([1,3] hydrogen shift): broken N1–H3; formed N2–H3; barrier 2.21 ± 0.02 eV; ΔE 1.65 ± 0.02 eV

C[SiH2][C:1](C)=C(N)[NH2:2] → C[SiH2][CH:1](C)C(N)=[NH:2] ([1,3] hydrogen shift): broken N2–H3; formed C1–H3; barrier 2.25 ± 0.02 eV; ΔE -0.27 ± 0.02 eV

CC(=C(N)[NH2:3])[SiH2:2][CH3:1] → CC(C(N)=[NH:3])=[SiH2:2].[CH4:1] (loss of methane): broken C1–Si2, N3–H4; formed C1–H4; barrier 2.59 ± 0.02 eV; ΔE 1.76 ± 0.02 eV

C[SiH2:1][C:2](C)=[C:3](N)[NH2:4] → C[C:2]#[C:3]N.C[SiH2:1][NH2:4] (fragmentation): broken Si1–C2, C3–N4; formed Si1–N4; barrier 2.96 ± 0.02 eV; ΔE 1.25 ± 0.02 eV

C[SiH2]C(=C(N)[NH2:2])[CH3:1] → C[SiH2]C(C(N)=[NH:2])=[CH2:1].[H:3][H:4] (loss of hydrogen): broken C1–H3, N2–H4; formed H3–H4; barrier 3.10 ± 0.02 eV; ΔE 1.26 ± 0.02 eV

COc1ccc(C(O)(OC)[CH2:1][N+:2](=O)[O-:3])cc1 → COc1ccc(C(O)(OC)[CH2:1][O:3][N:2]=O)cc1 ([1,2] shift of a group): broken C1–N2; formed C1–O3; barrier 3.10 ± 0.05 eV; ΔE 0.21 ± 0.05 eV

CO[C:1](CC1CC1)([OH:2])[S:3]C → CO[C:1](CC1CC1)=[O:2].C[SH:3] (loss of methanethiol): broken C1–S3, O2–H4; formed S3–H4; barrier 1.52 ± 0.03 eV; ΔE -0.19 ± 0.03 eV

CS[C:1](CC1CC1)([OH:2])[O:3]C → CS[C:1](CC1CC1)=[O:2].C[OH:3] (loss of methanol): broken C1–O3, O2–H4; formed O3–H4; barrier 1.88 ± 0.03 eV; ΔE 0.04 ± 0.03 eV

CO[C:1](O)([CH2:2]C1CC1)[S:3]C → CO/[C:1](O)=[CH:2]\C1CC1.C[SH:3] (loss of methanethiol): broken C1–S3, C2–H4; formed S3–H4; barrier 2.19 ± 0.03 eV; ΔE 1.06 ± 0.03 eV

CO[C:1](SC)([OH:2])[CH2:3]C1CC1 → CO/[C:1](SC)=[CH:3]/C1CC1.[OH2:2] (loss of water): broken C1–O2, C3–H4; formed O2–H4; barrier 3.07 ± 0.03 eV; ΔE 0.75 ± 0.03 eV

CO[C:1](SC)([OH:2])[CH2:3]C1CC1 → C1CC1[CH3:3].CO[C:1](SC)=[O:2] (fragmentation): broken C1–C3, O2–H4; formed C3–H4; barrier 3.61 ± 0.03 eV; ΔE -0.29 ± 0.03 eV